Substituent effects on [R]c1ccc(OC)[nH]1 ([1,5] hydrogen shift), calculated (gas phase, electronic energies; lowest routes found; ±0.03 eV)

R = tert-butyl: COc1ccc(C(C)(C)C)[nH]1 → COC1C=CC(C(C)(C)C)=N1

barrier, reaction energy (eV)
- methoxy  2.23  0.11
- tert-butyl  2.30  0.60
- chloro  2.25  0.52
- dimethylphosphino  2.32  0.76
- methyl  2.27  0.60
- H  2.29  0.75